Lowest calculated barriers found (electronic energies, gas phase; products apart; closed-shell steps only; machine-learned potential)

From CCNC(C)(O)SC(C)=O
- CC(O)=S.CCNC(C)=O: barrier 18 ± 3 kJ/mol   energy change -1 ± 3 kJ/mol
- CC(=O)SC(C)=O.CCN: barrier 154 ± 3 kJ/mol   energy change +52 ± 3 kJ/mol
- CC/N=C(/C)SC(C)=O.O: barrier 246 ± 3 kJ/mol   energy change +53 ± 3 kJ/mol  (loss of water)
- C=C(NCC)SC(C)=O.O: barrier 251 ± 3 kJ/mol   energy change +69 ± 3 kJ/mol  (loss of water)

---

From C=C1COC(OC)C1=O
- C=C1COC=C1O.C=O: barrier 239 ± 2 kJ/mol   energy change +102 ± 2 kJ/mol  (loss of formaldehyde)
- C=C(C)C(=O)C(=O)OC: barrier 325 ± 2 kJ/mol   energy change -78 ± 2 kJ/mol

---

From C=CCC(=O)C(C)S
- C[C@@H]1CC(=O)[C@H](C)S1: barrier 209 ± 2 kJ/mol   energy change -87 ± 2 kJ/mol
- CC1SCCCC1=O: barrier 247 ± 9 kJ/mol   energy change -86 ± 2 kJ/mol
- C=CC.CC1SC1=O: barrier 285 ± 2 kJ/mol   energy change +103 ± 2 kJ/mol  (loss of propene)
- C=CC/C(O)=C(\C)S: barrier 287 ± 2 kJ/mol   energy change +29 ± 2 kJ/mol  ([1,3] hydrogen shift)
- C#C.C=C(O)C(C)S: barrier 314 ± 2 kJ/mol   energy change +202 ± 2 kJ/mol  (loss of acetylene)
- C=CCC=O.CC=S: barrier 315 ± 9 kJ/mol   energy change +121 ± 2 kJ/mol
- C=CC[C@@]1(O)S[C@@H]1C: barrier 335 ± 3 kJ/mol   energy change +28 ± 2 kJ/mol

---

From CCCOCCCOC
- C=CCOCCC.CO: barrier 298 ± 2 kJ/mol   energy change +71 ± 2 kJ/mol  (loss of methanol)
- C=CC.COCCCO: barrier 311 ± 2 kJ/mol   energy change +62 ± 2 kJ/mol  (loss of propene)

---

From C=CC(N=O)(NN)SC
- C/C=C(/N=O)SC.N=N: barrier 180 ± 3 kJ/mol   energy change +66 ± 3 kJ/mol

---

From CCS[SiH](C#CCl)SC
- CC[S+]1[C-]2C(Cl)CS[SiH]21: barrier 280 ± 9 kJ/mol   energy change +130 ± 3 kJ/mol
- CS[SiH]1[C-]2C(Cl)CC[S+]21: barrier 329 ± 3 kJ/mol   energy change +123 ± 3 kJ/mol

---

From CNCC(C)OC=O
- C[C@@H]1CN(C)[C@@H](O)O1: barrier 156 ± 3 kJ/mol   energy change +9 ± 2 kJ/mol
- CC(O)CN(C)C=O: barrier 197 ± 2 kJ/mol   energy change -28 ± 2 kJ/mol
- C=CCNC.O=CO: barrier 216 ± 2 kJ/mol   energy change +80 ± 2 kJ/mol  (loss of formic acid)
- C/C=C\NC.O=CO: barrier 231 ± 2 kJ/mol   energy change +56 ± 2 kJ/mol  (loss of formic acid)
- CCCNC.O=C=O: barrier 327 ± 2 kJ/mol   energy change -66 ± 2 kJ/mol  (loss of carbon dioxide)

---

From CC1C=C(O)ON(C)C1
- C/C=C/C(=O)O.C=NC: barrier 96 ± 3 kJ/mol   energy change -104 ± 3 kJ/mol  (retro-[4+2] cycloaddition)
- C=NCC(C)CC(=O)O: barrier 98 ± 3 kJ/mol   energy change -198 ± 3 kJ/mol
- C[C@@H]1CN(C)[C@@H]1C(=O)O: barrier 125 ± 9 kJ/mol   energy change -151 ± 3 kJ/mol  ([1,3] shift of a group)
- CC(C=C=O)CN(C)O: barrier 205 ± 3 kJ/mol   energy change +44 ± 3 kJ/mol

---

From O=C[C@@H]1CC[C@@]1(O)Cl
- O=C(Cl)CC/C=C\O: barrier 100 ± 2 kJ/mol   energy change -52 ± 2 kJ/mol
- Cl.O=CC1CCC1=O: barrier 157 ± 2 kJ/mol   energy change +37 ± 2 kJ/mol  (loss of hydrogen chloride)
- Cl.O=CC1=C(O)CC1: barrier 188 ± 2 kJ/mol   energy change +59 ± 2 kJ/mol  (loss of hydrogen chloride)
- O[C@H]1O[C@@]2(Cl)CC[C@@H]12: barrier 249 ± 2 kJ/mol   energy change +65 ± 2 kJ/mol
- C=CC(O)(Cl)/C=C\O: barrier 289 ± 9 kJ/mol   energy change +29 ± 2 kJ/mol
- O/C=C1/CCC1(O)Cl: barrier 307 ± 2 kJ/mol   energy change +38 ± 2 kJ/mol  ([1,3] hydrogen shift)

---

From O=CCOC=[N+]=C=C([O-])F
- O=C[C@@H]1OC=N[C@H]1C(=O)F: barrier 81 ± 3 kJ/mol   energy change -240 ± 3 kJ/mol

---

From N#C[C@@H]1C=NNC[C@@H]1N
- N=C=C/C=N\NCC=N: barrier 230 ± 3 kJ/mol   energy change +163 ± 3 kJ/mol
- N#C/C=C/NNCC=N: barrier 280 ± 3 kJ/mol   energy change +92 ± 3 kJ/mol
- N=C=C/C=N\N/C=C/N: barrier 309 ± 3 kJ/mol   energy change +174 ± 3 kJ/mol
- N=C1[C@@H]2C=NN1C[C@@H]2N: barrier 345 ± 3 kJ/mol   energy change +93 ± 3 kJ/mol
- N#C[C@@H]1[C]NNC[C@@H]1N: barrier 345 ± 3 kJ/mol   energy change +163 ± 3 kJ/mol  ([1,2] hydrogen shift)
- [C-]#[N+]NCC(N)CC#N: barrier 349 ± 3 kJ/mol   energy change +126 ± 3 kJ/mol
- N=C1N[C@H]2CNN=C[C@@H]12: barrier 371 ± 3 kJ/mol   energy change +49 ± 3 kJ/mol
- C=N/N=C\C(C#N)CN: barrier 384 ± 9 kJ/mol   energy change +72 ± 3 kJ/mol
- CN/N=C\C(C#N)C=N: barrier 455 ± 3 kJ/mol   energy change +78 ± 3 kJ/mol

---

From CC(S)=C(O)O
- CC(S)=C=O.O: barrier 212 ± 2 kJ/mol   energy change +72 ± 2 kJ/mol  (loss of water)